Calculated reactions, lowest barriers found (gas phase, electronic energies; machine-learned potential, ±0.4 kcal/mol)

{
  "reactant": "CN1NNC1=S",
  "reactions_kcal_mol": [
    {
      "product": "C[N+](=N)C(=N)[S-]",
      "reaction_energy": -8.2,
      "barrier": 30.3,
      "type": "ring opening"
    },
    {
      "product": "C/N=C(\\[S-])[NH+]=N",
      "reaction_energy": -3.4,
      "barrier": 32.4,
      "type": "ring opening"
    },
    {
      "product": "CN1NN=C1S",
      "reaction_energy": 9.4,
      "barrier": 51.9,
      "type": "[1,3] hydrogen shift"
    }
  ]
}